Calculated barriers (gas phase, no zero-point energy; relative to separate molecules; closed-shell steps only; from a machine-learned potential, ±0.6 kcal/mol)

reactant: O=Cc1cc[nH]c(=O)c1
product: O=Cc1ccnc(O)c1
barrier: 38.3 kcal/mol

reactant: O=Cc1cc[nH]c(=O)c1
product: O=CC1=CC=NC(=O)C1
barrier: 73.5 kcal/mol

reactant: O=Cc1cc[nH]c(=O)c1
product: O=C[C@H]1[C@@H]2C=NC(=O)[C@H]12
barrier: 111.7 kcal/mol

reactant: O=Cc1cc[nH]c(=O)c1
product: O=C=C1C=CNC(O)=C1
barrier: 122.4 kcal/mol


reactant: C=CC(Cl)ON.CCCC1CS1
product: CCC[C@]1(CC[C@@H](Cl)ON)CS1
barrier: 87.1 kcal/mol